Calculated reaction energies (gas phase, no zero-point energy; products apart; from a machine-learned potential, ±0.7 kcal/mol)

reaction, reaction energy (kcal/mol)
C=NC1SCOC(=N)S1>>S=C1NC/N=C\SCO1  -8.9
C=NC1SCOC(=N)S1>>S=C1NC/N=C/SCO1  +7.9
C=NC1SCOC(=N)S1>>C=[N+]1C(=N)OCSC1[S-]  +27.1
C=NC1SCOC(=N)S1>>C1=NCOCS1.N=C=S  -1.7
C=NC1SCOC(=N)S1>>C/N=C/SC(=N)OC=S  +3.3
OCC1=C=NSC(F)CN1>>N#C[C@]1(CO)NC[C@@H](F)S1  -53.5
OCC1=C=NSC(F)CN1>>F[C@H]1CN[C@]2(C=NS1)CO2  -15.1